Computed barriers and reaction energies (gas phase, electronic energies; reactants and products apart; closed-shell steps only; machine-learned potential)

C#CCC(/C=N\C#[CH:2])=[CH2:1] → C#CCC1=CN=C=[CH:2][CH2:1]1 (ring closure (ring of 6)): formed C1–C2; activation energy 36.5 ± 0.6 kcal/mol, ΔE 3.4 ± 0.6 kcal/mol

C#C[CH2:1]C(=C)/C=N\[C:2]#[CH:3] → C#C[CH:1]1C(=C)C=N[C:2]1=[CH2:3] (rearrangement): broken C1–H4; formed C1–C2, C3–H4; activation energy 71.0 ± 2.1 kcal/mol, ΔE -38.8 ± 0.6 kcal/mol


C1=NC[C:4](=[CH2:3])C1.NC[NH:1]/N=[CH:2]/Cl → NC/[N:1]=N\[C@H:2](Cl)[CH2:3][C@@H:4]1CC=NC1 (addition): broken N1–H5; formed C2–C3, H5–C4; activation energy 44.5 ± 0.9 kcal/mol, ΔE -15.5 ± 0.8 kcal/mol


CS[C@]1(C)[CH2:1][C@@:2]1(O)[CH2:3]F → CSC(C)([CH3:1])/[C:2](O)=[CH:3]/F (rearrangement): broken C1–C2, C3–H4; formed C1–H4; activation energy 68.7 ± 0.7 kcal/mol, ΔE -9.4 ± 0.6 kcal/mol

CS[C@]1(C)C[C@@:1]1([OH:2])[CH2:3]F → CSC1(C)C[C:1]1=[O:2].F[CH3:3] (loss of fluoromethane): broken C1–C3, O2–H4; formed C3–H4; activation energy 104.0 ± 0.6 kcal/mol, ΔE 27.6 ± 0.6 kcal/mol